Easiest reactions found, calculated (gas phase, no zero-point energy; relative to separate molecules; products apart, ions in contact; closed-shell steps only; from a machine-learned potential)

reaction, reaction energy, barrier (kcal/mol)
CC#CCC(C#N)c1ccco1>>C=C=C(C)N=C=Cc1ccco1  27.6 ± 0.8  50.1 ± 0.8
CC#CCC(C#N)c1ccco1>>CC1=CCC(c2ccco2)=C=N1  22.0 ± 0.9  100.3 ± 2.2
C/C(=C\O)NO.CN(Br)CN>>C[C@H](NO)[C@H](O)NCN(C)Br  -21.0 ± 0.8  55.7 ± 0.8
CNOC#CS.OC#CBNS>>CNO/C(=C\S)N(S)BC#CO  -43.1 ± 0.8  48.0 ± 0.9
C#CC(C)(C=C=O)NC>>C#C/C(C)=C/C(=O)NC  -28.0 ± 0.6  31.9 ± 0.6
C#CC(C)(C=C=O)NC>>C=C=C(C)C=C=O.C=N  11.7 ± 0.6  44.3 ± 0.6
C#CC(C)(C=C=O)NC>>C#C/C(C)=C/C=O.C=N  12.2 ± 0.6  60.6 ± 0.7
C#CC(C)(C=C=O)NC>>CNC1=CC(=O)C=C1C  -49.4 ± 0.6  66.5 ± 0.6
O=S(=O)([O-])OCF>>C=O.O=S(=O)([O-])F  -0.7 ± 0.5  56.2 ± 0.5
O=S(=O)([O-])OCF>>O=CF.O=[SH](=O)[O-]  1.5 ± 0.5  64.7 ± 0.5
O=S(=O)([O-])OCF>>O=CF.O=S([O-])O  8.0 ± 0.5  73.5 ± 0.7
CC(O)c1c[nH]ooo1.O=C1C=NOC1>>C[C@H](O[C@@H]1NOCC1=O)c1c[nH]ooo1  0.3 ± 1.1  52.5 ± 1.1
C=CCOC(C)(O)Cl>>C=CCOC(C)=O.Cl  -5.7 ± 0.6  15.2 ± 0.6
C=CCOC(C)(O)Cl>>C=CCO.CC(=O)Cl  6.3 ± 0.6  43.6 ± 0.6
C=CCOC(C)(O)Cl>>C[C@H]1CO[C@](C)(Cl)O1  -16.2 ± 0.6  51.7 ± 0.6
C=CCOC(C)(O)Cl>>C[C@H]1CO[C@@](C)(Cl)O1  -16.0 ± 0.6  57.2 ± 0.6
C=CCOC(C)(O)Cl>>CC1(Cl)OCCCO1  -14.8 ± 0.6  67.7 ± 0.6
C=CCOC(C)(O)Cl>>C=CCOC(=C)Cl.O  23.8 ± 0.6  75.1 ± 0.6
CC(C)[C@H](C#N)C[C@@H]1CO1>>CC(=O)CC(C#N)C(C)C  -27.9 ± 0.7  61.0 ± 2.1
CC(C)[C@H](C#N)C[C@@H]1CO1>>CC(C)C(C#N)CCC=O  -22.4 ± 0.7  63.2 ± 2.1
CC(C)[C@H](C#N)C[C@@H]1CO1>>CC(C)C(C#N)/C=C/CO  -9.7 ± 0.7  63.3 ± 0.7
CC(C)[C@H](C#N)C[C@@H]1CO1>>CC(C)C(=C=N)CC1CO1  27.0 ± 0.7  92.9 ± 0.7
CC(=O)CCO[N+](=O)[O-].c1ccoc1>>CC(=O)CCON1O[C@H]2OC=C[C@H]2O1  2.1 ± 1.0  33.7 ± 1.0
CC/N=C(\C)CC(C)N>>C=C(C)NCC.CC=N  20.5 ± 0.6  43.1 ± 0.6
CC/N=C(\C)CC(C)N>>CCN[C@]1(C)C[C@@H](C)N1  10.7 ± 0.6  58.1 ± 0.6
CC/N=C(\C)CC(C)N>>C=C(C)NCC.C=CN  23.5 ± 0.6  60.2 ± 0.7
CC/N=C(\C)CC(C)N>>CCN/C(C)=C\C(C)N  2.2 ± 0.6  68.0 ± 0.6
CC/N=C(\C)CC(C)N>>C=C.CC(=N)CC(C)N  20.6 ± 0.6  69.8 ± 0.7
CC/N=C(\C)CC(C)N>>C.CC/N=C(\C)CC=N  17.6 ± 0.6  86.7 ± 2.1
CCN/C(=C(/F)CS)C(C)F>>C=C(F)/C(=N/CC)C(C)F.S  16.1 ± 0.8  34.6 ± 0.8
CCN/C(=C(/F)CS)C(C)F>>C=C(F)/C(NCC)=C(\C)F.S  18.4 ± 0.8  51.1 ± 0.9
CCN/C(=C(/F)CS)C(C)F>>CCN[C@H]([C@@H](C)F)[C@]1(F)CS1  -1.8 ± 0.8  58.2 ± 0.8
CCN/C(=C(/F)CS)C(C)F>>C=C/C(NCC)=C(\F)CS.F  11.3 ± 0.8  58.6 ± 0.8
CCN/C(=C(/F)CS)C(C)F>>CC/N=C(/[C@@H](F)CS)[C@H](C)F  -2.6 ± 0.8  60.4 ± 0.8
CCN/C(=C(/F)CS)C(C)F>>C.C=N/C(=C(/F)CS)C(C)F  17.4 ± 0.8  89.6 ± 2.1
[O-]/C(O)=N\CF>>O=C([O-])NCF  -11.5 ± 0.4  24.6 ± 0.4
[O-]/C(O)=N\CF>>F.[O-]C1(O)C=N1  38.0 ± 0.4  89.5 ± 0.4